Calculated reactions (electronic energies, gas phase; reactants and products apart)

CC1C[CH:3]=[C:2]1C.PC1([OH:1])CC1>>C[C@@H]1C[CH2:3][C@@:2]1(C)[O:1]C1(P)CC1
broken O1–H4; formed O1–C2, H4–C3
ΔE = -19.5 ± 0.8 kcal/mol   barrier 47.9 ± 0.8 kcal/mol

CC1C[CH:3]=[C:2]1C.PC1([OH:1])CC1>>C[C@H]1C[CH2:3][C@@:2]1(C)[O:1]C1(P)CC1
broken O1–H4; formed O1–C2, H4–C3
ΔE = -19.5 ± 0.8 kcal/mol   barrier 61.0 ± 0.8 kcal/mol

CC1C[CH:3]=[C:2]1C.OC1([PH2:1])CC1>>C[C@@H]1C[C@H:3]([PH:1]C2(O)CC2)[C@H:2]1C
broken P1–H4; formed P1–C3, H4–C2
ΔE = -30.0 ± 0.8 kcal/mol   barrier 68.1 ± 0.8 kcal/mol

* * *

N=C(F)C(=[CH2:1])[O:2][CH2:3][OH:4]>>N=C(F)C([CH3:1])=[O:2].[CH2:3]=[O:4]
broken O2–C3, O4–H5; formed C1–H5
ΔE = 6.3 ± 0.6 kcal/mol   barrier 35.8 ± 0.6 kcal/mol

C=C(OC[OH:1])[C:2](=N)[F:3]>>C=C1OC[O:1][C:2]1=N.[FH:3]
broken O1–H4, C2–F3; formed O1–C2, F3–H4
ΔE = 0.3 ± 0.6 kcal/mol   barrier 45.8 ± 0.6 kcal/mol

C=C(C(=N)F)[O:1][CH2:2][OH:3]>>C=C(C(=N)F)[OH:1].[CH2:2]=[O:3]
broken O1–C2, O3–H4; formed O1–H4
ΔE = 17.0 ± 0.6 kcal/mol   barrier 48.9 ± 0.6 kcal/mol

C=C(OCO)[C:1](=[NH:2])[F:3]>>C=C(OCO)[C:1]#[N:2].[FH:3]
broken C1–F3, N2–H4; formed F3–H4
ΔE = 5.3 ± 0.6 kcal/mol   barrier 54.0 ± 0.6 kcal/mol

* * *

CC(C)(CF)[OH:3].N[C@@H]1[C@H]2N1[C:1]2=[O:2]>>CC(C)(CF)[O:3][C@:1]1([OH:2])[C@H]2[C@@H](N)N21
broken O3–H4; formed C1–O3, O2–H4
ΔE = -7.9 ± 0.8 kcal/mol   barrier 35.6 ± 0.9 kcal/mol

* * *

C[C:1]12C=[C:2]1C(=[S:3])CC2>>C[C:1]1=C[C:2]2=C(CC1)[S:3]2
broken C1–C2; formed C2–S3
ΔE = -10.2 ± 0.6 kcal/mol   barrier 17.6 ± 0.6 kcal/mol

C1=[C:3]2C(=[S:4])CC[C:2]12[CH3:1]>>C1=[C:3]=C([SH:4])CC[C:2]1=[CH2:1]
broken C1–H5, C2–C3; formed S4–H5
ΔE = -11.3 ± 0.6 kcal/mol   barrier 21.5 ± 0.6 kcal/mol

C[C:1]12C=C1[C:2](=S)[CH2:3][CH2:4]2>>C[C:1]1=CC1=[C:2]=S.[CH2:3]=[CH2:4]
broken C1–C4, C2–C3
ΔE = 38.1 ± 0.6 kcal/mol   barrier 55.4 ± 0.6 kcal/mol

* * *

[CH2:1]1[C@H:2]2[O:3][C@@H:4]12>>[CH2:1]=[CH:4][CH:2]=[O:3]
broken C1–C2, O3–C4
ΔE = -57.5 ± 0.2 kcal/mol   barrier 20.1 ± 0.2 kcal/mol

C1[C@H:1]2O[C@@H:2]12>>C1[CH2:1]O[C:2]1
broken C1–C2, C2–H3; formed C1–H3
ΔE = 4.8 ± 0.2 kcal/mol   barrier 51.3 ± 0.2 kcal/mol

* * *

C/C=C(/CO)[C:1](F)([CH3:2])[Cl:3]>>C/C=C(/CO)[C:1](F)=[CH2:2].[ClH:3]
broken C1–Cl3, C2–H4; formed Cl3–H4
ΔE = 17.9 ± 0.6 kcal/mol   barrier 47.1 ± 0.7 kcal/mol

C[C:3](F)(/C(=C\[CH3:1])C[OH:2])[Cl:4]>>C/[C:3](F)=C(\C=[CH2:1])C[OH:2].[ClH:4]
broken C1–H5, O2–H6, C3–Cl4; formed O2–H5, Cl4–H6
ΔE = 15.8 ± 0.6 kcal/mol   barrier 61.7 ± 0.6 kcal/mol

CC(F)(Cl)/[C:2](=[CH:1]\C)[CH2:3][OH:4]>>C[C@@](F)(Cl)[C@@H:2]([CH2:1]C)[CH:3]=[O:4]
broken C3–H5, O4–H6; formed C1–H6, C2–H5
ΔE = -11.3 ± 0.6 kcal/mol   barrier 70.7 ± 0.7 kcal/mol

OC/C(=C/[CH3:1])[C:2](F)(Cl)[CH3:3]>>OC/C(C=[CH2:1])=[C:2](\F)Cl.[CH4:3]
broken C1–H4, C2–C3; formed C3–H4
ΔE = 23.9 ± 0.6 kcal/mol   barrier 89.5 ± 0.6 kcal/mol